Lowest calculated barriers found (gas phase, electronic energies; relative to separate molecules; closed-shell steps only; machine-learned potential, ±3 kJ/mol)

{
 "reactant": "CC(C)NC(=O)Nc1ccc(C#N)cc1",
 "reactions_kj_mol": [
  {
   "product": "CC(C)NC(=O)/N=C1\\C=CC(C#N)=CC1",
   "reaction_energy": 127,
   "barrier": 329,
   "type": "[1,3] hydrogen shift"
  }
 ]
}

* * *

{
 "reactant": "CP(C)/N=C/S.N=C(Cl)C=O",
 "reactions_kj_mol": [
  {
   "product": "CP(C)N(C=S)C(O)C(=N)Cl",
   "reaction_energy": -106,
   "barrier": 25,
   "type": "addition"
  },
  {
   "product": "CP(C)N(C=S)C(N)(Cl)C=O",
   "reaction_energy": -84,
   "barrier": 55,
   "type": "addition"
  },
  {
   "product": "CP(C)/N=C/SC(O)C(=N)Cl",
   "reaction_energy": -81,
   "barrier": 152,
   "type": "addition"
  },
  {
   "product": "CP(C)NC(S)NC(Cl)=C=O",
   "reaction_energy": -1,
   "barrier": 189,
   "type": "addition"
  },
  {
   "product": "CP(C)N1OC=C(Cl)NC1S",
   "reaction_energy": 100,
   "barrier": 209,
   "type": "[4+2] cycloaddition"
  }
 ]
}